Isomers by computed energy, eV (gas phase, no zero-point energy; best shapes found; machine-learned potential, ±0.02 eV)

C=C1CCCCC1=O < C=C1CC(C)CC1=O < C=C1CC(C)OC1=C < C=CCC(=C)C(=C)O
0.00, 0.02, 0.71, 1.28

C[C@@]12OC[C@H]3C[C@@H]1C[C@H]32 < CC1=CCC1CCC=O < C[C@]12C=C[C@H]1CCCO2 < C=CC[C@@H]1C=C[C@]1(C)O < C/C1=C\C=C/CCCO1 < C=CCOC1(C)C=CC1
0.00, 0.55, 0.56, 0.99, 1.07, 1.49

O=CC(O)(Cl)CF < O=C(CF)C(O)Cl < OC(O)/C(Cl)=C/F < O[C@H]1O[C@@]1(Cl)CF
0.00, 0.04, 0.40, 0.76

C=C/C=C(\C)C(Cl)Cl < C=CCC(=C)C(Cl)Cl < C=C(C(Cl)Cl)C1CC1
0.00, 0.21, 0.43

CN(N)/C(=C\Cl)P(N)O < CN1NC1(CCl)P(N)O < CN(N)/C(=C\Cl)P([NH3+])[O-] < CN(N)C(CCl)=P(=N)O
0.00, 0.20, 0.46, 1.00

CCOCC(=N)N < CCOC=C(N)N < CCO/C=C(\[NH-])[NH3+]
0.00, 0.42, 2.42

O=N/C(=C\C(=O)Cl)CF < FCC1=NO[C@]2(Cl)O[C@H]12 < F/C=C1/NO[C@]2(Cl)O[C@H]12 < FCC1=NOC(Cl)=[O+][CH-]1
0.00, 0.07, 0.65, 1.45

O=C/C=C/O[C@H]1C[C@H]1O < O=C/C=C\O[C@H]1C[C@H]1O < OC=C=CO[C@H]1C[C@H]1O
0.00, 0.07, 1.06

O=C1NCCOCO1 < O=COCC/N=C/O < O=COCC/N=C\O < O=CN1CCOCO1 < C=CN(C=O)OCO < C1CN2OCOC2O1 < C=COCO/N=C\O < C1=N/OCOCCO/1
0.00, 0.27, 0.46, 1.99, 2.32, 2.35, 2.71, 3.85

COCCOC(N)=O < COC1(N)OCCO1 < COC(=N)OCCO
0.00, 0.61, 0.78